Computed activation energies (gas phase, no zero-point energy; ±0.7 kcal/mol)

Reactions of OC1C=C/C(=N\[SiH3])CN1
  NCC(/C=C\C=O)=N/[SiH3]   barrier 41 kcal/mol
  O.[SiH3]/N=C1\C=CC=NC1   barrier 50 kcal/mol  (loss of water)
  OC1CC=C(N=[SiH2])CN1   barrier 68 kcal/mol  ([1,5] hydrogen shift)
  [SiH3]N[C@]12C=C[C@H](NC1)O2   barrier 68 kcal/mol
  OC1=CC=C(N[SiH3])CN1   barrier 72 kcal/mol  ([1,5] hydrogen shift)
  C=C/C(CNC=O)=N\[SiH3]   barrier 74 kcal/mol